Partners for NC(=O)C1C=CCC1: lowest calculated barriers found (gas phase, no zero-point energy; relative to separate molecules; closed-shell steps only; ±0.7 kcal/mol)

- dimethylborane → CB(C)[C@H]1CCC[C@H]1C(N)=O (barrier 3.3 kcal/mol, reaction energy -29.8 kcal/mol)
- vinyl alcohol → N[C@](O)(CC=O)[C@@H]1C=CCC1 (barrier 23.2 kcal/mol, reaction energy -7.0 kcal/mol)
- hydrogen fluoride → N[C@](O)(F)[C@H]1C=CCC1 (barrier 26.1 kcal/mol, reaction energy 0.4 kcal/mol)
- formic acid → NC(=O)[C@H]1CC[C@H](OC=O)C1 (barrier 33.2 kcal/mol, reaction energy -16.3 kcal/mol)
- hydrogen chloride → NC(=O)[C@H]1CC[C@H](Cl)C1 (barrier 33.8 kcal/mol, reaction energy -19.4 kcal/mol)
- hydroxylamine → NO[C@](N)(O)[C@H]1C=CCC1 (barrier 35.7 kcal/mol, reaction energy -1.1 kcal/mol)
- imidazole → N[C@](O)([C@H]1C=CCC1)n1ccnc1 (barrier 36.8 kcal/mol, reaction energy 2.9 kcal/mol)
- hydrogen cyanide → N=C[C@H]1C=CC[C@H]1C(N)=O (barrier 39.2 kcal/mol, reaction energy -9.4 kcal/mol)
- N,N-dimethylvinylamine → C[C@H]([C@@H]1C=CC[C@H]1C(N)=O)N(C)C (barrier 40.3 kcal/mol, reaction energy -18.4 kcal/mol)
- hydrazine → NN[C@](N)(O)[C@@H]1C=CCC1 (barrier 44.0 kcal/mol, reaction energy -2.5 kcal/mol)
- phosphine → NC(=O)[C@H]1CCC[C@H]1P (barrier 46.5 kcal/mol, reaction energy -22.2 kcal/mol)
- ethanol → CCO[C@H]1CCC[C@@H]1C(N)=O (barrier 55.1 kcal/mol, reaction energy -17.0 kcal/mol)